Calculated relative energies of isomers, kJ/mol (gas phase, electronic energies; best shapes found; machine-learned potential)

FC12C[NH+]=P3=[PH]1[BH-]32 < FC1=C[NH+]=P2=[PH2][BH-]12 < FC1=P2=P(=[NH+]C1)[BH2-]2
0, 2 ± 2, 60 ± 2

O=CC(/C=C/CF)Oc1ccccc1 < O=C1C=CC=CC1O/C=C/C=C/CF < O=C[C@H]1OC2=C[C@H]3C=C[C@@H]2[C@@H]1[C@@H]3CF
0, 105 ± 4, 152 ± 4

O=C1OCN2CCCC12 < O=CC1CCCN1C=O < OC1=C2CCCN2CO1 < O=C=C1CCCN1CO < O/C1=C\CC/C=N/CO1 < O=C1OC[NH+]2C[CH-]CC12
0, 20 ± 3, 136 ± 3, 160 ± 3, 251 ± 3, 330 ± 3

NC1=CCCC(=O)O1 < NC(=O)/C=C\CC=O < NC(=O)/C=C\C=C/O ≈ NC(=O)[C@H]1C[C@@H]1C=O
0, 28 ± 2, 32 ± 2, 32 ± 2

C=C=C1CC(=O)C(C)=N1 < C=C=C1CC(=O)C(=C)N1 < C#CC1=[NH+]C(C)=C([O-])C1 < C=C1C2=NC1(C)C(=O)C2 < C=C1O[C@]23C[C@]12N=C3C
0, 31 ± 3, 92 ± 3, 285 ± 3, 315 ± 3

NC(=O)C(=S)CO < N=C(CO)C(=O)S < N=C(O)C(=S)CO < O=C1NC1(S)CO < N=C([O-])C(=[SH+])CO
0, 38 ± 2, 53 ± 2, 161 ± 2, 216 ± 2

CC(C)C(=O)N=N < CC(C)C1=NNO1 < CC(C)C1=[NH+][N-]O1 < CC(C)C#[N+]N[O-]
0, 154 ± 2, 241 ± 2, 337 ± 9

C=C(CC)C(=N)[SiH3] < CCC1=C([SiH3])NC1 < C=C([C]N[SiH3])CC
0, 69 ± 2, 97 ± 2

CC[Si](C)(C)OCOCC(F)F < C[Si](C)(C)COCOC(F)CF < C[Si](C)(C)COCOCC(F)F
0, 145 ± 4, 153 ± 4

C=C=C=CCCC(C)=O < C=C(C)OC1=CCC1=C < C#C/C(=C\C)OC(=C)C < C=C=C(C=C)OC(=C)C
0, 23 ± 2, 47 ± 2, 54 ± 2